Loss of ethanol, calculated (electronic energies, gas phase; products apart; closed-shell steps only; from a machine-learned potential)

(reaction energy, barrier; kJ/mol)
CCOC(C)(O)CS | CC(=O)CS.CCO | 60 ± 2 | 193 ± 2
CCO[C@@H]1NC(S)=N[C@@H]1C | CC1C=NC(S)=N1.CCO | 65 ± 3 | 213 ± 3
CCOC(C)(O)CS | C/C(O)=C/S.CCO | 81 ± 2 | 271 ± 2
CCOC(C)(O)CS | C/C(O)=C\S.CCO | 99 ± 2 | 285 ± 2
CCOC1(Cl)CCC=C1C | CC1=C(Cl)CC=C1.CCO | 80 ± 3 | 289 ± 3
CCOC(=O)C[SiH](C)C | CCO.C[SiH](C)C=C=O | 139 ± 3 | 307 ± 3
OCCC1(O)CC1 | CCO.O=C1CC1 | 120 ± 1 | 421 ± 1